Computed reactions and their energies (gas phase, no zero-point energy; reactants and products apart; closed-shell steps only; from a machine-learned potential)

reactant: C(=[CH2:1])[NH:2][F:3]
product: C([CH2:1][F:3])=[NH:2]
bonds: broken N2-F3; formed C1-F3
reaction energy: -46.9 ± 0.3 kcal/mol

reactant: [CH2:1]=[CH:2][NH:3][F:4]
product: [CH2:1]1[CH:2]([F:4])[NH:3]1
bonds: broken N3-F4; formed C1-N3, C2-F4
reaction energy: -33.2 ± 0.3 kcal/mol

reactant: F[NH:2]C=[CH2:1]
product: F/[N:2]=C/[CH3:1]
bonds: broken N2-H3; formed C1-H3
reaction energy: -15.2 ± 0.3 kcal/mol

reactant: C=[CH:1][NH:2][F:3]
product: C=[C:1]=[NH:2].[FH:3]
bonds: broken C1-H4, N2-F3; formed F3-H4
reaction energy: -31.9 ± 0.3 kcal/mol


reactant: CC1=CNN1[OH:3].CC1C=[CH:1][C:2]1=S
product: CC1=CNN1[O:3]/[CH:1]=C\C(C)[CH:2]=S
bonds: broken C1-C2, O3-H4; formed C1-O3, C2-H4
reaction energy: -18.7 ± 0.8 kcal/mol


reactant: [BH3-]/[O+]=C/[CH:1]1O[CH2:2]1
product: [BH3-]O/C=[CH:1]/[O+]=[CH2:2]
bonds: broken C1-C2
reaction energy: 33.0 ± 0.4 kcal/mol

reactant: [BH3-]/[O+:1]=C/[CH:2]1CO1
product: [BH3-][OH+:1]/C=[C:2]1\CO1
bonds: broken C2-H3; formed O1-H3
reaction energy: 23.6 ± 0.4 kcal/mol